Isomers by computed energy, eV (gas phase, no zero-point energy; best shapes found; ±0.03 eV)

CO/N=N/C(C)=C(C)C < C=C(C)/C(C)=N/NOC < CON1N=C(C)C1(C)C
0.00, 0.59, 0.69

CCOC1CNN=C1C < C=C(OCC)/C(C)=N/N < C=C(OCC)C(C)N=N
0.00, 0.43, 0.77